Calculated reaction path (gas phase, electronic energies; from a machine-learned potential, ±0.6 kcal/mol)

COC1(C)CC[SiH2]NS1 → CO/C(C)=C\C[SiH2]NS

Reactant (Å):
C -2.16 -1.19 -0.04
O -1.06 -0.52 0.54
C -0.46 0.49 -0.23
C -1.45 1.53 -0.73
C 0.58 1.14 0.69
C 1.59 0.16 1.29
Si 2.48 -0.85 0.01
N 1.33 -1.42 -1.16
S 0.32 -0.20 -1.76
H -2.34 -2.07 0.57
H -3.06 -0.57 -0.03
H -1.94 -1.49 -1.06
H -1.99 1.94 0.12
H -0.93 2.34 -1.23
H -2.17 1.10 -1.43
H 0.03 1.64 1.49
H 1.09 1.91 0.11
H 1.07 -0.52 1.96
H 2.31 0.72 1.90
H 3.47 -0.03 -0.72
H 3.13 -2.03 0.61
H 0.82 -2.28 -0.97

Transition state (Å), 60 kcal/mol above it:
C -1.94 -1.26 -0.12
O -0.93 -0.54 0.62
C -0.76 0.72 0.40
C -1.84 1.56 -0.18
C 0.56 1.22 0.60
C 1.58 0.28 1.24
Si 2.34 -0.96 0.03
N 1.18 -1.44 -1.15
S 0.65 -0.10 -2.19
H -1.89 -2.27 0.25
H -2.92 -0.83 0.06
H -1.65 -1.21 -1.17
H -2.73 1.51 0.46
H -1.51 2.59 -0.26
H -2.09 1.19 -1.17
H 0.59 2.27 0.86
H 0.75 1.14 -0.59
H 1.13 -0.24 2.08
H 2.40 0.88 1.64
H 3.54 -0.31 -0.54
H 2.76 -2.16 0.79
H 1.45 -2.22 -1.72

Product (Å), at 20 kcal/mol:
C -2.01 -1.19 -0.15
O -1.06 -0.64 0.75
C -0.71 0.67 0.55
C -1.76 1.61 0.05
C 0.53 1.05 0.90
C 1.58 0.10 1.40
Si 2.52 -0.70 -0.01
N 1.48 -1.29 -1.26
S 1.03 -0.34 -2.59
H -2.12 -2.24 0.13
H -2.98 -0.70 -0.05
H -1.67 -1.12 -1.18
H -2.64 1.59 0.69
H -1.36 2.62 0.03
H -2.09 1.36 -0.96
H 0.78 2.10 0.79
H 0.25 0.58 -2.00
H 1.12 -0.70 1.98
H 2.28 0.62 2.05
H 3.42 0.27 -0.66
H 3.28 -1.84 0.53
H 0.80 -2.00 -1.04

Changing bonds at start, saddle and product (Å; atoms numbered as listed): C3-S9 1.85, 3.06, 3.73; C5-H17 1.09, 1.20, 2.95; S9-H17 2.92, 2.03, 1.35